Loss of hydrogen: 6 computed examples (gas phase, electronic energies; products apart, ions in contact; closed-shell steps only)

barrier, reaction energy in eV
C=[O+]COC | CCOC#[O+].[H][H] | 3.58 ± 0.09 | 0.24 ± 0.01
C=C=C(F)C(C)C | C#CC(F)=C(C)C.[H][H] | 3.27 ± 0.02 | 1.36 ± 0.02
BC([SiH2]C)C(C)(C)C(=C)C | C=C1CBC([SiH2]C)C1(C)C.[H][H] | 1.32 ± 0.03 | 0.31 ± 0.03
C/C(=C\S)C(C)(C)N | C=C(C=S)C(C)(C)N.[H][H] | 2.47 ± 0.02 | 1.51 ± 0.02
C[SiH2]C(S)CCO | C[Si@H]1OCC[C@@H]1S.[H][H] | 1.91 ± 0.02 | -0.48 ± 0.02
[BH3-]OC(=[OH+])Cc1ccc(C(F)(F)F)cc1 | BO/C(O)=C\c1ccc(C(F)(F)F)cc1.[H][H] | 3.56 ± 0.05 | 0.72 ± 0.05